Computed reactions and their energies (electronic energies, gas phase; reactants and products apart; machine-learned potential)

O=C=CC(P)Cl

| product | reaction energy (kJ/mol) |
|---|---|
| O=C(Cl)/C=C/P | -56 ± 2 |
| Cl.O=C=CC=P | 40 ± 2 |
| O=C[C@@H]1P[C@@H]1Cl | -14 ± 2 |
| Cl.O=C=C=CP | 123 ± 2 |
| O=C[C@@H]1P[C@H]1Cl | -21 ± 2 |
| O=C1CC(Cl)P1 | -35 ± 2 |

* * *

C1=NC=NCN1.C=C=CBr

| product | reaction energy (kJ/mol) |
|---|---|
| C=C1[C@@H](Br)[C@@H]2N=CN1CN2 | -121 ± 3 |
| Br/C=C1\CC2N=CN1CN2 | -115 ± 3 |
| Br/C=C/CC1N=CNC=N1 | -185 ± 3 |
| Br/C=C1/CN2C=NC1NC2 | -108 ± 3 |
| C=C1[C@@H](Br)N2C=N[C@H]1NC2 | -112 ± 3 |
| C=C1[C@@H]2N=CN(CN2)[C@@H]1Br | -111 ± 3 |
| C=C(CBr)N1C=NCN=C1 | -160 ± 3 |

* * *

C=N[C@@]1(CC=O)C[C@@H](C)O1

| product | reaction energy (kJ/mol) |
|---|---|
| C=NC(=C)CC(C)OC=O | -57 ± 3 |
| C=COC/N=C1/CC(C)O1 | 30 ± 3 |
| C=NC(=C)CC=O.CC=O | 58 ± 3 |
| C=CC.C=NC(=O)CC=O | 30 ± 3 |
| C=CO.C=NC1=CC(C)O1 | 160 ± 3 |
| C=N/C(=C/C(C)O)CC=O | -6 ± 3 |

* * *

CC(F)(Br)/C(=C/N)SN

| product | reaction energy (kJ/mol) |
|---|---|
| CC(F)(Br)C(=S)C=N.N | 54 ± 3 |

* * *

C[C@@]1(Cl)CC[C@H](Cl)S1

| product | reaction energy (kJ/mol) |
|---|---|
| CC1=CCC(Cl)S1.Cl | 61 ± 2 |
| CC1(Cl)CC=CS1.Cl | 66 ± 2 |
| C=C(Cl)CCC(S)Cl | 79 ± 2 |
| C[C@@]1(Cl)C[C@H](Cl)CS1 | -1 ± 2 |
| C/C(Cl)=C\CC(S)Cl | 75 ± 2 |
| C/C(Cl)=C/CC(S)Cl | 73 ± 2 |

* * *

C[C@@]1(O)N=CO[C@H]1F

| product | reaction energy (kJ/mol) |
|---|---|
| CC(=O)C(F)OC=N | 43 ± 2 |
| C#N.CC(O)(F)C=O | 78 ± 2 |
| CC1=N[C@H](O)O[C@H]1F | 3 ± 2 |
| CC(F)/C(O)=N\C=O | 6 ± 2 |
| CC(=O)/N=C\OCF | 37 ± 2 |
| C[C@]1(F)N=CO[C@@H]1O | -1 ± 2 |

* * *

N#CC([SiH3])Br.OC(O)S

| product | reaction energy (kJ/mol) |
|---|---|
| N#CC(Br)[SiH2]SC(O)O.[H][H] | -50 ± 3 |
| N=C(SC(O)O)C([SiH3])Br | -70 ± 3 |

* * *

C=CC1(C)NO1.N#CN1SC1N

| product | reaction energy (kJ/mol) |
|---|---|
| C[C@@]1([C@H]2CS[C@H](N)N=C=N2)NO1 | -151 ± 4 |